Substituent effects on [R]NC(=O)NC#CC, calculated (gas phase, electronic energies; closed-shell steps only; lowest routes found; ±0.7 kcal/mol)

R = dihydroxyboryl: CC#CNC(=O)NB(O)O → CC#CN.O=C=NB(O)O

barrier, kcal/mol
CC#CNC(=O)Nc1cccs1 → CC#CN.O=C=Nc1cccs1: 48.0
CC#CNC(=O)NO → CC#CN.O=C=NO: 50.8
CC#CNC(=O)NCCl → CC#CN.O=C=NCCl: 51.8
CC#CNC(=O)NCCO → CC#CN.O=C=NCCO: 54.6
CC#CNC(=O)NCC(C)=O → CC#CN.CC(=O)CN=C=O: 56.3
CC#CNC(=O)NC(N)=O → CC#CN.NC(=O)N=C=O: 58.0
CC#CNC(=O)NB(O)O → CC#CN.O=C=NB(O)O: 58.0
CC#CNC(=O)NC=O → CC#CN.O=C=NC=O: 60.5